Calculated reactions, lowest barriers found (electronic energies, gas phase; reactants and products apart; closed-shell steps only; from a machine-learned potential)

**O=C(O)COCc1cccs1**

| product | barrier (kcal/mol) | reaction energy (kcal/mol) | kind |
|---|---|---|---|
| C=C1CC=CS1.O=CC(=O)O | 54 ± 1 | 27 ± 1 |  |
| O=C1COC[C@H]2SC=C[C@@H]2O1 | 65 ± 1 | 17 ± 1 |  |
| COCc1cccs1.O=C=O | 79 ± 1 | -6 ± 1 | loss of carbon dioxide |
| O.O=C=COCc1cccs1 | 80 ± 1 | 46 ± 1 | loss of water |
| OC1(O)COC=C2SC=CC21 | 91 ± 1 | 20 ± 1 |  |

* * *

**Br.COC**

| product | barrier (kcal/mol) | reaction energy (kcal/mol) | kind |
|---|---|---|---|
| CBr.CO | 45 ± 1 | -6 ± 1 |  |
| COCBr.[H][H] | 61 ± 1 | 12 ± 1 |  |

* * *

**O/C=C/C1CC1.OC1(F)NC1=S**

| product | barrier (kcal/mol) | reaction energy (kcal/mol) | kind |
|---|---|---|---|
| O[C@H](C=C1CC1)S[C@@H]1N[C@@]1(O)F | 26 ± 1 | -12 ± 1 | addition |

* * *

**CNC(C)(O)NS**

| product | barrier (kcal/mol) | reaction energy (kcal/mol) | kind |
|---|---|---|---|
| CC(=O)NS.CN | 36 ± 1 | 3 ± 1 | loss of methylamine |
| CNC(C)=O.NS | 40 ± 1 | -2 ± 1 |  |
| CN/C(C)=N/S.O | 43 ± 1 | 5 ± 1 | loss of water |
| C/N=C(\C)NS.O | 46 ± 1 | 10 ± 1 | loss of water |
| C=C(O)NC.NS | 56 ± 1 | 22 ± 1 |  |

* * *

**COCCC#N.Cl**

| product | barrier (kcal/mol) | reaction energy (kcal/mol) | kind |
|---|---|---|---|
| COCCC(=N)Cl | 34 ± 1 | -4 ± 1 | addition |
| CCl.N#CCCO | 56 ± 1 | -4 ± 1 |  |
| COCC/C=N\Cl | 84 ± 1 | 23 ± 1 | addition |

* * *

**C1=CCC=C1.COCCOC**

| product | barrier (kcal/mol) | reaction energy (kcal/mol) | kind |
|---|---|---|---|
| COCCOCC1CC=CC1 | 87 ± 1 | -21 ± 1 | addition |

* * *

**NC(=O)COCc1ccc(C(F)(F)F)cc1**

| product | barrier (kcal/mol) | reaction energy (kcal/mol) | kind |
|---|---|---|---|
| N=C(O)COCc1ccc(C(F)(F)F)cc1 | 48 ± 1 | 13 ± 1 | [1,3] hydrogen shift |

* * *

**CC#CCOCC1CCC1**

| product | barrier (kcal/mol) | reaction energy (kcal/mol) | kind |
|---|---|---|---|
| C=C=CC.O=CC1CCC1 | 48 ± 1 | 5 ± 1 |  |
| C=C1CCC1.CC#CCO | 76 ± 1 | 17 ± 1 |  |
| CC#CCOC/C=C/CC | 80 ± 2 | -4 ± 1 |  |